Computed activation energies (gas phase, no zero-point energy; ±0.03 eV)

From CC(C)=C(N)C(C)S

| product | barrier (eV) | kind |
|---|---|---|
| C=C(C)/C(N)=C/C.S | 2.17 | loss of hydrogen sulfide |
| CC(C)=C([NH3+])[C-](C)S | 3.05 | [1,3] hydrogen shift |
| CC(C)=C=N.CCS | 5.03 |  |

From NC#CCN(C=S)OCN

| product | barrier (eV) | kind |
|---|---|---|
| NC#CC/[N+]([O-])=C/SCN | 1.42 | [1,4] shift of a group |
| NC#CCN1OCNC1S | 1.63 |  |
| NC#CC/N=C/S.NC=O | 1.65 |  |
| NC#C/C=N\C=S.NCO | 2.97 |  |
| NC#C/C=N/C=S.NCO | 2.98 |  |
| NC#CCN=C=S.NCO | 3.17 |  |
| N=C=CCN(C=S)OCN | 3.50 |  |

From CC1=C2[C-](Cl)[NH+]12

| product | barrier (eV) | kind |
|---|---|---|
| CC(=N)C#CCl | 0.29 |  |
| CC#CC(=N)Cl | 0.53 |  |